Isomers, calculated energies in kcal/mol (electronic energies, gas phase; best shapes found)

CCCOC(=O)O[SiH2]CC < CC[SiH2]OC1OCCCO1 < CC[SiH2]O[C]OCCCO
0.0, 23.8 ± 0.7, 60.5 ± 0.7

SC=C1CCCC1 < C=C(C=S)CCC < CCCC1=CSC1
0.0, 11.3 ± 0.5, 16.0 ± 0.5

CC/C=C\C(C)=O < C=CC(C)C(C)=O < C=C(/C=C/C)OC < C=C/C=C(/C)OC ≈ C=C(/C=C\C)OC < COC1(C)C=CC1
0.0, 0.9 ± 0.3, 18.0 ± 0.3, 20.9 ± 0.3, 20.9 ± 0.3, 33.0 ± 0.3

C/C=C1\OCC=C1Cl < C[C@@H]1[C@@H]2CO[C][C@@]21Cl < C[C@H]1C2=C(Cl)[C@H]1CO2
0.0, 52.9 ± 2.1, 105.0 ± 2.1

FC(F)c1cnc[nH]1 < FC(F)C1=NCN=C1 < FC(F)C1C=NC=N1
0.0, 16.8 ± 0.6, 17.5 ± 0.6

CCC1O[SiH2]CCS1 < CC[C@H]1O[C@@H]([SiH3])CS1 < C[C@H]1CO[C@@H]([SiH3])CS1 < CCC(O)S/C=C/[SiH3] < C/C=C/SCC(O)[SiH3] < C/C=C/OC([SiH3])CS < CC[C@H]1[OH+][C@@H]([SiH2-])CS1
0.0, 41.4 ± 0.6, 42.8 ± 0.6, 46.8 ± 0.6, 54.1 ± 0.6, 61.4 ± 0.6, 106.2 ± 0.6

Cl/N=C1\C=CCCN1Cl < ClNC1=CC=CCN1Cl < Cl[N-]C1=CC=CC[NH+]1Cl
0.0, 10.3 ± 0.6, 38.9 ± 0.6

C=C(C=O)C(C)=O < O=C1CC/C1=C/O < C=C(O)C(=C)C=O < O=CC1=C(O)CC1 < C=C1C(=O)CC1O < CC1(C=O)CC1=O < C=C1OC(O)C1=C
0.0, 6.7 ± 0.3, 8.7 ± 0.3, 10.5 ± 0.3, 16.6 ± 0.3, 23.4 ± 0.3, 25.4 ± 0.3

C/C=N\C(F)C(=O)CC < C=C1O[C@H](C)N(C)[C@H]1F < C=CN(C)C(F)C(C)=O < C=CN(C)C(F)C(=C)O < C=NC(C)O/C(C)=C/F < C=COC(=C)C(F)NC
0.0, 2.5 ± 0.6, 6.0 ± 0.6, 13.6 ± 0.6, 23.1 ± 0.6, 23.5 ± 0.6

CC1(OCCO)COCC1=O < CC1(OCCO)COC=C1O < C[C@]1(OCCO)C[C@@]1(O)C=O
0.0, 7.8 ± 0.5, 12.0 ± 0.5